Lowest calculated barriers found (electronic energies, gas phase; products apart; machine-learned potential)

{"reactant": "CN(CN)/C(C#N)=C/OC=N", "reactions_kcal_mol": [{"product": "C#N.CN(CN)C(C#N)C=O", "barrier": 45.3, "reaction_energy": 8.1, "error": 0.8, "type": "loss of hydrogen cyanide"}, {"product": "C/N=C(\\C#N)COC=N.C=N", "barrier": 47.7, "reaction_energy": 16.5, "error": 0.8}, {"product": "C=N.CN/C(C#N)=C/OC=N", "barrier": 56.8, "reaction_energy": 20.9, "error": 0.8}, {"product": "CN(CN)C(=C=NC=N)C=O", "barrier": 59.3, "reaction_energy": 18.8, "error": 0.8, "type": "[1,5] shift of a group"}, {"product": "CN1CNC(=N)/C1=C\\OC=N", "barrier": 68.1, "reaction_energy": -7.4, "error": 0.8}]}


{"reactant": "O=C1CCCSC1O", "reactions_kcal_mol": [{"product": "O=CC1(O)CCCS1", "barrier": 35.6, "reaction_energy": 2.1, "error": 0.6}, {"product": "O=CC(=O)CCCS", "barrier": 52.4, "reaction_energy": 15.2, "error": 0.6}, {"product": "O[C@@]12CCCS[C@@H]1O2", "barrier": 59.0, "reaction_energy": 18.2, "error": 0.6}, {"product": "O/C=C(/O)CCC=S", "barrier": 62.7, "reaction_energy": 33.7, "error": 0.6}, {"product": "C=CCC(=O)C(O)S", "barrier": 78.7, "reaction_energy": 19.9, "error": 2.1}]}


{"reactant": "C=C[C@@]1([C@@H](N)F)CPO1", "reactions_kcal_mol": [{"product": "C/C=C(\\CP=O)C(N)F", "barrier": 36.7, "reaction_energy": -21.4, "error": 0.6}, {"product": "C=CC1(C=N)CPO1.F", "barrier": 44.9, "reaction_energy": 16.4, "error": 0.6, "type": "loss of hydrogen fluoride"}]}